Calculated relative energies of isomers, kJ/mol (gas phase, electronic energies; best shapes found; ±3 kJ/mol)

CC1=CCC(=O)C1CN  0
CC(=C/CC=O)/C=C/N  69
C=C/C(C)=C(\C=O)CN  90

---

CS[C@@H]1N=C(N)[Si@H](N)O1  0
CS[C@@H]1N=C(N)[Si@@H]1ON  331
CS[C@@H]1NC(=N)[Si@@H]1ON  347
CSC(N=C=N)[SiH2]ON  366
CS[C@@H]1N[C@]2(N)NO[Si@H]12  439
CS/C=N\C(N)=[SiH]\ON  467